Isomers by computed energy, kJ/mol (electronic energies, gas phase; best shapes found; machine-learned potential, ±3 kJ/mol)

isomer,energy
CP(C)/C=C/C(=O)CCC#N,0
CP(C)C1CC(=O)CC=C=N1,125
CP(C)/C=C/C(=O)C1CC1=N,160
CP(C)C1C=C2CCC(=N1)O2,265